Isomers by computed energy, kJ/mol (electronic energies, gas phase; best shapes found; from a machine-learned potential, ±3 kJ/mol)

O/N=C1/CCCSC1=S  0
O=NC1=C(S)SCCC1  37
C=CCC(N=O)=C(S)S  133
C=CCC(N=O)C(=S)S  143
O=NC1=C([S-])[SH+]CCC1  198

---

CCC1(F)CCNO1  0
CC1(F)CCNOC1  34
CC1(CF)CCNO1  42
C=NOC(C)(C)CF  65
C/C(=C\F)CCNO  96
C/C(=C/F)CCNO  100
C=C(CF)CCNO  105
CC1(CF)CC[NH+]1[O-]  162

---

C[C@@H]1O[C@H](O)[C@H](C=N)[C@H]1S  0
C[C@@H]1O[C@@H](O)[C@H](C=N)[C@H]1S  0
C[C@H](O)[C@@H]1S[C@@H](N)[C@H]1C=O  27
C[C@H](O)[C@H](S)/C(C=N)=C/O  42
C[C@H](O)[C@H](S)[C@@H](C=N)C=O  43
C[C@H](O)[C@@H]1S[C@H](O)[C@@H]1C=N  50

---

C=C(C)C(=O)OC(F)(F)F  0
O=C(OC(F)(F)F)C1CC1  26
O=C=CCCOC(F)(F)F  78
FC(F)(F)OC1=CCCO1  79
C=C/C=C(\O)OC(F)(F)F  95
OC(OC(F)(F)F)=C1CC1  181